Lowest calculated barriers found (gas phase, no zero-point energy; products apart; ±3 kJ/mol)

NC[C@@]1(O)CO[C@@H](Cl)N1

| product | reaction energy (kJ/mol) | barrier (kJ/mol) | kind |
|---|---|---|---|
| Cl.NCC1(O)COC=N1 | 25 | 64 | loss of hydrogen chloride |
| NCC(=O)COC(N)Cl | 36 | 186 |  |
| NCC1=NC(Cl)OC1.O | 50 | 236 | loss of water |
| NCC(O)(CO)/N=C\Cl | 59 | 309 |  |